Computed reactant, transition state and product (gas phase, no zero-point energy; machine-learned potential, ±0.03 eV)

CN(C)/C=N\C(=O)CN → C=N.CN(C)CN=C=O

20
reactant, positions in Å
C -2.251 -1.409 -0.841
C -0.814 -0.938 -0.991
O -0.426 -0.404 -2.019
N 0.004 -1.306 0.056
C 1.068 -0.670 0.413
N -2.787 -1.447 0.509
N 1.364 0.633 0.299
C 0.421 1.610 -0.203
C 2.673 1.117 0.684
H -2.295 -2.415 -1.263
H -2.871 -0.776 -1.473
H 1.832 -1.231 0.947
H -2.842 -0.511 0.888
H -2.142 -1.954 1.102
H 0.687 2.582 0.209
H -0.582 1.349 0.130
H 0.417 1.644 -1.291
H 2.583 1.889 1.449
H 3.193 1.536 -0.177
H 3.265 0.295 1.078

20
transition state, 2.58 eV above the reactant
C -2.108 -1.344 -0.726
C -0.436 -1.088 -1.846
O -0.733 -1.207 -2.992
N 0.475 -0.947 -0.994
C 0.584 -0.712 0.344
N -1.872 -1.182 0.581
N 0.792 0.606 0.828
C 0.198 1.642 0.005
C 2.184 0.892 1.139
H -2.196 -2.360 -1.085
H -2.634 -0.580 -1.286
H 1.213 -1.432 0.864
H -2.094 -0.231 0.869
H -0.621 -1.117 0.728
H 0.283 2.594 0.524
H -0.858 1.435 -0.161
H 0.685 1.727 -0.975
H 2.246 1.839 1.671
H 2.806 0.954 0.237
H 2.582 0.111 1.783

20
product, 0.68 eV relative to the reactant
C -3.198 -1.050 -1.363
C 0.267 -1.102 -1.611
O -0.258 -1.130 -2.661
N 0.930 -1.133 -0.608
C 0.677 -0.748 0.794
N -2.570 -0.672 -0.321
N 1.145 0.558 1.130
C 0.471 1.602 0.379
C 2.588 0.682 1.027
H -2.628 -1.286 -2.255
H -4.281 -1.151 -1.412
H 1.198 -1.477 1.409
H -3.227 -0.483 0.436
H -0.394 -0.806 0.964
H 0.736 2.570 0.799
H -0.606 1.467 0.451
H 0.749 1.600 -0.684
H 2.891 1.653 1.415
H 2.944 0.595 -0.008
H 3.066 -0.093 1.624

Bond lengths, start to saddle to product (Å; atoms in order): C1–C2 1.52, 2.03, 3.47; N6–H14 1.01, 1.26, 2.53; C5–H14 3.53, 1.33, 1.09